[3,3] sigmatropic shift, calculated barrier and reaction energy (gas phase, electronic energies; closed-shell steps only)

barrier, reaction energy in eV
- C=NOC(C)C(=O)F → C/C=C(\F)OCN=O: 2.66 ± 0.02, 1.73 ± 0.02
- CCC1=CCOC1=O → C=CC1(CC)OC1=O: 2.83 ± 0.02, 1.59 ± 0.01
- C#CC([SiH3])(NC=C)SN=C → C=CNC([SiH3])=C=CCN=S: 0.95 ± 0.03, 0.23 ± 0.09
- N/C(F)=C1\CC1C(F)=C=S → C=C1C=C(F)C(=S)C1(N)F: 1.10 ± 0.09, -2.34 ± 0.03
- C#CC(=O)C1(C)C=CNNC1 → CC1=CC(C=C=C=O)NNC1: 1.73 ± 0.03, 0.19 ± 0.03
- N/C(F)=C1\CC1C(F)=C=S → NC(F)(SC#CF)C1=CC1: 2.55 ± 0.03, 1.87 ± 0.03
- CCC(=O)N(CC)O/C=C/O → CC/N=C(\CC)OC(O)C=O: 1.28 ± 0.03, -1.54 ± 0.03
- C=C1C(=O)C1N=C=C=CO → N#C/C(=C\O)CC1=CC1=O: 0.53 ± 0.03, -2.36 ± 0.03
- CC/N=N/C(C)N=C=NC → C/C=N/N(CC)N(C)C#N: 1.87 ± 0.03, 0.66 ± 0.03
- C=C=C(C)C(S)C(Cl)=C=C → C=C(CC#CC)/C(Cl)=C/S: 1.35 ± 0.03, -0.82 ± 0.03
- C=CCC1C=C1[C]O → C=CCC1([C]O)C=C1: 1.84 ± 0.01, 0.09 ± 0.01
- C#CC([SiH3])(NC=C)SN=C → C=NSC([SiH3])=C=CCC=N: 1.27 ± 0.03, -0.76 ± 0.03